Computed reactions and their energies (gas phase, no zero-point energy; relative to the pair in contact; products in contact; ±3 kJ/mol)

reactant: COP([O-])(O)=[O:1].O=[N+:3]([O-])[CH3:2]
product: COP(=O)(O)[O:1][CH3:2].O=[N:3][O-]
bonds: broken C2–N3; formed O1–C2
reaction energy: 91 kJ/mol

reactant: COP([O-])(=[O:1])[OH:2].[O-][N+:4]([CH3:3])=[O:5]
product: COP([O-])([O:1][CH3:3])=[O:2].O=[N:4][OH:5]
bonds: broken O2–H6, C3–N4; formed O1–C3, H6–O5
reaction energy: -12 kJ/mol